Calculated reactions (gas phase, no zero-point energy; relative to the pair in contact; products in contact)

C(=C\[CH2:1][Cl:2])/C1CCC1.C=[N+]([O-])[O-:3]>>C=[N+]([O-])[O:3][CH2:1]/C=C/C1CCC1.[Cl-:2]
broken C1–Cl2; formed C1–O3
ΔE = -10.5 ± 0.8 kcal/mol, barrier 20.7 ± 0.8 kcal/mol

C=[N+:3]([O-])[O-:4].ClC/[CH:2]=[CH:1]/C1CCC1>>C=[N:3][O-].ClC[C@H:2]1[C@H:1](C2CCC2)[O:4]1
broken N3–O4; formed C1–O4, C2–O4
ΔE = 0.3 ± 0.8 kcal/mol, barrier 47.7 ± 0.9 kcal/mol

ClC/C=C/C1C[CH2:1][CH2:2]1.[O-][N+:4](=[CH2:3])[O-:5]>>O=[N:4][CH2:3][CH2:1]CC(/C=C/CCl)[CH2:2][O-:5]
broken C1–C2, N4–O5; formed C1–C3, C2–O5
ΔE = -7.5 ± 0.8 kcal/mol, barrier 75.0 ± 2.2 kcal/mol